Calculated reaction path (electronic energies, gas phase; machine-learned potential, ±0.6 kcal/mol)

C=NN(Br)C(=O)OC → C=[N+]=[N-].COC(=O)Br

13
reactant, positions in Å
C 0.419 -0.109 -3.084
N 0.776 -0.085 -1.862
N -0.107 0.170 -0.885
Br -1.950 0.326 -1.222
C 0.342 -0.022 0.428
O 1.471 -0.304 0.710
O -0.648 0.189 1.297
C -0.243 0.035 2.664
H -0.605 0.046 -3.413
H 1.200 -0.293 -3.804
H 0.540 0.748 2.904
H 0.121 -0.975 2.834
H -1.134 0.228 3.249

13
transition state, 29.6 kcal/mol above the reactant
C 0.965 0.143 -2.796
N 0.470 0.862 -1.878
N -0.230 1.165 -0.982
Br -1.974 -0.828 -0.767
C -0.072 -0.007 0.241
O 0.841 -0.766 0.149
O -0.526 0.650 1.303
C -0.404 -0.122 2.508
H 0.311 -0.614 -3.212
H 1.959 0.357 -3.151
H 0.640 -0.350 2.702
H -0.980 -1.040 2.410
H -0.817 0.503 3.290

13
product, -2.9 kcal/mol relative to the reactant
C 1.156 0.233 -2.635
N 0.792 0.986 -1.649
N 0.459 1.647 -0.782
Br -2.209 -1.201 -0.978
C -0.854 -0.961 0.361
O 0.206 -1.493 0.306
O -1.309 -0.133 1.280
C -0.332 0.192 2.294
H 0.496 -0.569 -2.906
H 2.120 0.419 -3.070
H 0.508 0.698 1.828
H -0.000 -0.714 2.792
H -0.850 0.850 2.981

Changing bonds at start, saddle and product (Å; atoms numbered as listed): N3-Br4 1.88, 2.66, 3.91; N3-C5 1.40, 1.70, 3.14; Br4-C5 2.84, 2.30, 1.92


C[SiH2]/C(C)=C/CF → C=CC(=C)[SiH2]C.F (loss of hydrogen fluoride)

18
reactant, positions in Å
C 0.666 1.722 2.009
Si 0.092 -0.026 1.697
C 0.000 -0.396 -0.129
C 1.254 -0.227 -0.947
C -1.168 -0.772 -0.673
C -1.359 -1.073 -2.129
F -1.158 0.073 -2.900
H 0.732 1.916 3.080
H -0.025 2.444 1.573
H 1.653 1.889 1.577
H -1.242 -0.257 2.290
H 1.059 -0.962 2.315
H 1.445 0.833 -1.123
H 1.189 -0.708 -1.921
H 2.122 -0.626 -0.418
H -2.048 -0.853 -0.045
H -2.370 -1.422 -2.330
H -0.649 -1.820 -2.483

18
transition state, 60.7 kcal/mol above the reactant
C 0.827 1.485 1.993
Si 0.054 -0.189 1.761
C -0.014 -0.631 -0.072
C 1.092 -0.310 -0.909
C -1.240 -0.993 -0.653
C -1.333 -0.992 -2.024
F -0.504 0.903 -2.492
H 0.858 1.744 3.052
H 0.255 2.250 1.469
H 1.847 1.501 1.612
H -1.323 -0.236 2.292
H 0.862 -1.238 2.420
H 0.457 0.508 -1.624
H 1.306 -0.991 -1.733
H 1.991 0.051 -0.423
H -2.140 -0.960 -0.055
H -2.292 -0.899 -2.512
H -0.509 -1.266 -2.659

18
product, +6.1 kcal/mol relative to the reactant
C 1.240 1.369 1.814
Si -0.100 0.109 1.533
C 0.050 -0.650 -0.180
C 1.120 -0.408 -0.960
C -1.032 -1.540 -0.644
C -1.576 -1.484 -1.862
F -0.495 2.179 -1.504
H 1.136 1.819 2.800
H 1.174 2.165 1.073
H 2.231 0.918 1.754
H -1.437 0.723 1.649
H -0.022 -0.994 2.516
H -0.195 1.323 -1.314
H 1.237 -0.896 -1.921
H 1.913 0.259 -0.648
H -1.426 -2.248 0.078
H -2.374 -2.154 -2.150
H -1.251 -0.752 -2.591

Changing bonds at start, saddle and product (Å; atoms numbered as listed): C4-H13 1.09, 1.26, 2.20; C6-F7 1.40, 2.12, 3.84; F7-H13 3.24, 1.35, 0.93